Loss of carbon monoxide: 6 computed examples (electronic energies, gas phase; products apart; closed-shell steps only; from a machine-learned potential)

barrier, reaction energy in eV
O=C(F)P1C=C1F>>FC1=P(F)=C1.[C-]#[O+]  1.23 ± 0.02  -0.82 ± 0.02
N[C@H]1C(=O)N[C@H]1CF>>N=CC(N)CF.[C-]#[O+]  3.11 ± 0.02  0.51 ± 0.02
O=C(F)P1C=C1F>>FC1(F)C=P1.[C-]#[O+]  1.71 ± 0.02  0.04 ± 0.02
O=C1N[C@H](F)[C@@H]1C1CCC1>>N=C(F)CC1CCC1.[C-]#[O+]  3.82 ± 0.04  0.24 ± 0.03
COC[C@H]1C(=O)N[C@@H]1NC(C)=O>>COC[C@H]1N[C@@H]1NC(C)=O.[C-]#[O+]  4.13 ± 0.09  1.24 ± 0.04
C=CN=C=C1[SiH2]C(=O)S1>>C=CN=C=C1[SiH2]S1.[C-]#[O+]  1.26 ± 0.03  0.32 ± 0.03